Computed reactions, easiest found (gas phase, no zero-point energy; reactants and products apart; closed-shell steps only; from a machine-learned potential, ±0.5 kcal/mol)

product, barrier, reaction energy (kcal/mol)

From COO.NC(=O)[SiH2]Cl
COO[SiH](Cl)C(N)=O.[H][H]	35	-19

From C=C[SiH2]Cl.COO
COOC(C)[SiH2]Cl	40	-18
COOCC[SiH2]Cl	42	-20